Calculated reaction path (gas phase, no zero-point energy; machine-learned potential, ±2 kJ/mol)

C=C1SC=NNC1C → C/C=C1\CC(N=N)S1 ([3,3] sigmatropic shift)

16
reactant, positions in Å
C -2.080 0.455 1.143
C -1.032 0.437 0.319
S -1.135 1.139 -1.289
C 0.570 1.324 -1.658
N 1.581 1.132 -0.902
N 1.360 0.735 0.402
C 0.278 -0.223 0.646
C 0.458 -1.541 -0.107
H -2.015 -0.025 2.109
H -3.008 0.940 0.876
H 0.759 1.679 -2.662
H 2.239 0.393 0.759
H 0.289 -0.410 1.719
H -0.363 -2.219 0.122
H 0.478 -1.376 -1.183
H 1.396 -2.012 0.188

16
transition state, 271 kJ/mol above the reactant
C 0.668 -0.327 -1.374
C 1.037 0.484 -0.289
S 2.262 -0.557 0.526
C 0.952 -1.737 0.062
N -0.268 -1.679 0.619
N -0.420 -0.683 1.457
C 0.106 1.071 0.563
C -1.169 1.695 0.073
H 1.440 -0.733 -2.011
H -0.325 -0.269 -1.808
H 1.234 -2.670 -0.406
H -1.430 -0.602 1.598
H 0.501 1.471 1.487
H -0.988 2.725 -0.240
H -1.596 1.156 -0.770
H -1.908 1.724 0.872

16
product, 81 kJ/mol relative to the reactant
C -0.331 -0.501 -0.427
C 0.429 0.609 0.261
S 1.208 -0.436 1.466
C 0.437 -1.621 0.295
N -0.400 -2.681 0.822
N -0.197 -2.926 2.021
C 0.523 1.916 0.038
C -0.218 2.620 -1.056
H -0.262 -0.522 -1.513
H -1.382 -0.517 -0.136
H 1.179 -2.105 -0.337
H -0.825 -3.698 2.272
H 1.167 2.508 0.679
H 0.470 3.160 -1.708
H -0.781 1.918 -1.667
H -0.919 3.352 -0.652

Changing bonds at start, saddle and product (Å; atoms numbered as listed): N6–C7 1.47, 2.04, 5.28; C1–C4 3.95, 2.03, 1.54